Calculated relative energies of isomers, kcal/mol (gas phase, electronic energies; best shapes found; machine-learned potential, ±0.6 kcal/mol)

| isomer | energy |
|---|---|
| F[SiH2]C1CC(=S)CO1 | 0.0 |
| F[C@@]1(C[C@@H]2CS2)O[SiH2]1 | 42.0 |
| FC1([SiH3])CC(=S)CO1 | 43.6 |
| FC1([SiH3])CC(S)=CO1 | 45.5 |
| FC1([SiH3])C=C(S)CO1 | 46.5 |
| F[C@@]12C[C@@](S)(CO1)[SiH2]2 | 56.6 |
| C=C(S)COC(F)=[SiH2] | 88.0 |

| isomer | energy |
|---|---|
| CNC(=O)S | 0.0 |
| CNC(O)=S | 0.1 |
| C/N=C(/O)S | 14.9 |
| COC(=N)S | 19.3 |

| isomer | energy |
|---|---|
| CC[N+](C)(C)CC=O | 0.0 |
| CC/[O+]=C\CN(C)C | 34.7 |
| CCN(C)C/C=[O+]\C | 39.1 |

| isomer | energy |
|---|---|
| C#CC1(N)CCOC1=O | 0.0 |
| C=C1NC12CCOC2=O | 2.5 |
| C#CC(=N)C(=O)OCC | 11.5 |
| C#CC(N)(C=O)CC=O | 20.2 |
| O=C1OCCC12[C-]=C[NH2+]2 | 52.8 |
| C#CC(=N)CCO[C]O | 54.2 |